Calculated barriers (gas phase, no zero-point energy; relative to separate molecules; closed-shell steps only; machine-learned potential, ±0.7 kcal/mol)

From C[C@@H]1CCC[C@@]1(F)C(=O)F

| product | barrier (kcal/mol) | kind |
|---|---|---|
| CC1CCC=C1C(=O)F.F | 58.8 | loss of hydrogen fluoride |
| CC1=C(C(=O)F)CCC1.F | 124.5 | loss of hydrogen fluoride |

* * *

From CCOCON.NN=C=C(N)O

| product | barrier (kcal/mol) | kind |
|---|---|---|
| CCOCO[NH2+]/C([N-]N)=C(\N)O | 25.5 | addition |

* * *

From SC#C[C@@]1(Br)SB2N[C@@H]21

| product | barrier (kcal/mol) | kind |
|---|---|---|
| [S+]#[B-]N/C=C(\Br)C#CS | 4.2 |  |